Easiest calculated reactions found for C#C/C=C/CCl, by partner (electronic energies, gas phase; relative to separate molecules; from a machine-learned potential)

| partner | products | barrier (eV) | reaction energy (eV) |
|---|---|---|---|
| cyclopentadiene | C#C[C@@H]1[C@@H](CCl)[C@H]2C=C[C@@H]1C2 | 0.68 ± 0.03 | -1.23 ± 0.03 |
| 1-methoxybutadiene | C#C[C@@H]1CC=C[C@H](OC)[C@H]1CCl | 1.00 ± 0.04 | -1.61 ± 0.04 |
| vinyl alcohol | C#CCC(CCl)CC=O | 1.19 ± 0.03 | -1.37 ± 0.03 |
| hydrogen cyanide | ClCC1C=C=CC=N1 | 1.35 ± 0.03 | 0.08 ± 0.02 |
| phosphine | C=C=CC(P)CCl | 1.63 ± 0.09 | -1.03 ± 0.02 |
| ethanol | CCO/C=C/C=C/CCl | 2.03 ± 0.03 | -1.54 ± 0.03 |